Calculated reactions (gas phase, no zero-point energy; relative to the pair in contact; products in contact; ±4 kJ/mol)

reactant: C[S-:2].ClC/C=C\c1ccc([NH2:1])cc1
product: C[SH:2].ClC/C=C\c1ccc([NH-:1])cc1
bonds: broken N1–H3; formed H3–S2
reaction energy: 46 kJ/mol
barrier: 55 kJ/mol

reactant: C[S-:4].Nc1ccc(/[CH:1]=C\[CH2:2][Cl:3])cc1
product: C[S:4][CH:1](C=[CH2:2])c1ccc(N)cc1.[Cl-:3]
bonds: broken C2–Cl3; formed C1–S4
reaction energy: -68 kJ/mol
barrier: 79 kJ/mol